Computed reactions and their energies (gas phase, no zero-point energy; reactants and products apart; closed-shell steps only; machine-learned potential)

Reactions of C=CP(O)CC.OCCOCS

| product | reaction energy (kJ/mol) | kind |
|---|---|---|
| CCP(O)CCSCOCCO | -83 ± 4 | addition |
| CCP(O)C(C)OCCOCS | -67 ± 4 | addition |
| CCP(O)[C@@H](C)[C@@H](O)COCS | -103 ± 4 | addition |


Reactions of C=C1C(C)=NCC1(C)C

| product | reaction energy (kJ/mol) | kind |
|---|---|---|
| C=C1NCC(C)(C)C1=C | 39 ± 3 | [1,3] hydrogen shift |
| C=C1[C-](C)[NH+]=CC1(C)C | 144 ± 3 | [1,2] hydrogen shift |
| CC1=C(C)C(C)(C)C=N1 | 0 ± 3 | [1,5] hydrogen shift |
| C=NC(C)C(=C)C(=C)C | 120 ± 3 |  |
| C#CC(C)(C)C/N=C/C | 162 ± 3 |  |


Reactions of C=C1OC=CC(C)(OC)C1=C

| product | reaction energy (kJ/mol) | kind |
|---|---|---|
| COC1(C)C=COC2=C1CC2 | 21 ± 2 | ring closure (ring of 4) |
| C=C1OC=CC(C)=C1C.C=O | 3 ± 2 | loss of formaldehyde |
| C=C1OC=C[C@@]2(OC)C[C@@]12C | 23 ± 2 |  |
| C=C=C1C[C@@H](C=O)[C@@]1(C)OC | 94 ± 2 | [3,3] sigmatropic shift |
| C=CC(=C)O/C=C\C(=C)OC | 73 ± 2 |  |


Reactions of CSC1N=C(O)ON1

| product | reaction energy (kJ/mol) | kind |
|---|---|---|
| CSN/C=N\C(=O)O | -190 ± 2 |  |
| CS/C(N)=N/C(=O)O | -260 ± 2 |  |
| CSC1NOC(=O)N1 | -60 ± 2 | [1,3] hydrogen shift |
| CSC1(O)N=CNO1 | 20 ± 2 | [1,3] shift of a group |
| CS.O=c1nc[nH]o1 | 2 ± 2 | loss of methanethiol |


Reactions of O=[N+]([O-])C(CO)CO

| product | reaction energy (kJ/mol) | kind |
|---|---|---|
| C=O.[O-]/[N+](O)=C\CO | 139 ± 2 | loss of formaldehyde |
| C=O.[O-]/[N+](O)=C/CO | 151 ± 2 | loss of formaldehyde |
| O/C=C\CO.O=NO | 62 ± 2 |  |
| O/C=C/CO.O=NO | 72 ± 2 |  |
| O=NOC(CO)CO | 14 ± 2 | [1,2] shift of a group |
| [O-][N+](O)=C(CO)CO | 57 ± 2 | [1,3] hydrogen shift |


Reactions of C=C1[C@@H](C)O[C@H]2C[C@@H]12

| product | reaction energy (kJ/mol) | kind |
|---|---|---|
| CC1C/C1=C/CC=O | 32 ± 1 |  |
| C=C1CC(=C)C(C)O1 | -59 ± 1 |  |
| C=C1C(C)=COC1C | -84 ± 1 |  |
| C=CC(=C)[C@@H]1C[C@@H]1O | 28 ± 1 |  |
| C=C1COC(C)C1=C | -42 ± 1 |  |
| C=C(C(C)O)C1C=C1 | 136 ± 1 |  |
| C[C@H]1O[C@H]2[C@@H]3[C@H]2[C@@]31C | 51 ± 2 |  |